Easiest reactions found, calculated (gas phase, electronic energies; closed-shell steps only; from a machine-learned potential)

**C=C(C(C)N)C(C)(C)CC**
* CCC(C)(C)[C@]1(C)N[C@@H]1C, Ea = 76.0 ± 0.7 kcal/mol, energy change 9.5 ± 0.7 kcal/mol

**C=CSC1OC1(C)C**
* CC(C)(C=O)CC=S, Ea = 41.8 ± 0.6 kcal/mol, energy change -19.3 ± 0.6 kcal/mol
* C=CSC(C)C(C)=O, Ea = 55.3 ± 2.1 kcal/mol, energy change -22.7 ± 0.6 kcal/mol
* C=CS[C]C(C)(C)O, Ea = 58.1 ± 0.6 kcal/mol, energy change 32.5 ± 0.6 kcal/mol
* C=CSC(O)C(=C)C, Ea = 58.8 ± 0.6 kcal/mol, energy change -6.7 ± 0.6 kcal/mol
* C=CSC(=O)C(C)C, Ea = 58.8 ± 2.1 kcal/mol, energy change -28.9 ± 0.6 kcal/mol
* CC1(C)OC1CC=S, Ea = 71.2 ± 0.6 kcal/mol, energy change -2.6 ± 0.6 kcal/mol  ([1,3] shift of a group)
* CC(C)(O)C1C=CS1, Ea = 73.7 ± 0.6 kcal/mol, energy change -12.2 ± 0.6 kcal/mol

**C/N=C1/[C@H](C)[C@H]1C(=O)O**
* C=N/C(=C\C)CC(=O)O, Ea = 47.8 ± 0.6 kcal/mol, energy change -16.3 ± 0.6 kcal/mol
* C/[NH+]=C1/[C@H](C)[C@H]1C(=O)[O-], Ea = 53.7 ± 0.6 kcal/mol, energy change 24.7 ± 0.6 kcal/mol  ([1,5] hydrogen shift)
* C/N=C1\C(=C(O)O)C1C, Ea = 72.1 ± 0.6 kcal/mol, energy change 32.7 ± 0.6 kcal/mol  ([1,3] hydrogen shift)